Computed reactions and their energies (gas phase, no zero-point energy; products apart; machine-learned potential, ±2 kJ/mol)

reaction, reaction energy (kJ/mol)
BC(CC)(CO)CCl>>B.CC/C(=C/O)CCl,+110
BC(CC)(CO)CCl>>BC(CC)CCl.C=O,+76
CNCC(C)C=S>>C/C=C/S.C=NC,+84
CNCC(C)C=S>>C/N=C/C(C)CS,-36
CNCC(C)C=S>>CNC/C(C)=C/S,-6
CNCC(C)C=S>>CC1CSN(C)C1,-22
CNCC(C)C=S>>CCCNCC=S,+3